Easiest reactions found, calculated (electronic energies, gas phase; relative to separate molecules; ±0.9 kcal/mol)

{
  "reactant": "C=CC(=C)OC.COC(=O)/C=C/[SiH3]",
  "reactions_kcal_mol": [
    {
      "product": "COC(=O)[C@H]1CC(OC)=CC[C@@H]1[SiH3]",
      "barrier": 18.6,
      "reaction_energy": -41.4,
      "type": "[4+2] cycloaddition"
    },
    {
      "product": "COC(=O)[C@H]1CC=C(OC)C[C@@H]1[SiH3]",
      "barrier": 19.1,
      "reaction_energy": -41.3,
      "type": "[4+2] cycloaddition"
    }
  ]
}